[1,3] hydrogen shift, calculated reaction energy and barrier (electronic energies, gas phase; closed-shell steps only)

reaction energy, barrier in kcal/mol
- O=C(/C=C(/O)CCl)CCCl → OC(=C\CCl)/C=C(/O)CCl: +11.9 ± 0.7, 68.1 ± 0.7
- CN(C)/C(O)=C/C(=O)CC(C)(C)C → CN(C)/C(O)=C/C(O)=C/C(C)(C)C: +28.1 ± 0.9, 87.0 ± 0.9
- O=C(O)CC(=O)/C=C(\O)c1ccco1 → O=C(O)CC(=O)CC(=O)c1ccco1: +3.7 ± 0.6, 64.6 ± 0.6
- O=C[C@@H]1CC[C@@H]1CO → O/C=C1/CCC1CO: +8.6 ± 0.3, 73.9 ± 0.3
- N/C(O)=C/C(=O)CC(=O)O → N=C(O)CC(=O)CC(=O)O: +9.1 ± 0.7, 73.7 ± 0.7
- N=C([O-])CCF → N/C([O-])=C\CF: +8.6 ± 0.4, 53.2 ± 0.4
- C=C=C(O)ON=C → C=CC(=O)ON=C: -40.3 ± 0.5, 37.4 ± 0.5
- N/C(O)=C\C(=O)CC(F)F → N/C(O)=C\C(O)=C/C(F)F: +20.9 ± 0.7, 61.8 ± 0.7
- C/C=N/C(C)(CBr)SN → C=CNC(C)(CBr)SN: +5.1 ± 0.6, 68.3 ± 0.6
- CS(=O)(=O)CC(=O)/C=C\O → CS(=O)(=O)/C=C(O)/C=C\O: +7.1 ± 0.7, 63.2 ± 0.7